Computed reactant, transition state and product (electronic energies, gas phase; from a machine-learned potential, ±3 kJ/mol)

C=C/C=C(\C(Cl)C[SiH3])C1CC1 → Cl[C@H]1C[SiH2]CC=C[C@@H]1C1CC1

Start (Å)
C 0.582 -1.617 -2.573
C -0.460 -1.903 -1.786
C -0.721 -1.386 -0.437
C -0.712 -0.112 -0.009
C -0.396 1.037 -0.921
Cl -1.909 2.032 -1.115
C 0.723 1.943 -0.433
Si 2.359 1.096 -0.058
C -1.029 0.257 1.398
C -0.378 -0.491 2.540
C -1.845 -0.637 2.291
H 1.378 -0.959 -2.255
H 0.671 -2.067 -3.551
H -1.184 -2.626 -2.146
H -1.022 -2.147 0.277
H -0.193 0.675 -1.922
H 0.410 2.457 0.479
H 0.897 2.722 -1.178
H 2.870 0.375 -1.241
H 2.223 0.142 1.058
H 3.337 2.139 0.311
H -1.183 1.315 1.552
H 0.263 -1.313 2.254
H -0.053 0.071 3.402
H -2.527 -0.153 2.974
H -2.206 -1.565 1.874

Saddle point (Å), 181 kJ/mol above the start
C 1.184 -1.171 -2.035
C 0.320 -1.945 -1.272
C -0.500 -1.465 -0.250
C -0.447 -0.116 0.151
C -0.585 0.982 -0.923
Cl -2.109 1.906 -0.649
C 0.622 1.916 -0.994
Si 2.113 0.794 -0.681
C -0.871 0.281 1.523
C -0.743 -0.668 2.680
C -2.103 -0.324 2.148
H 0.903 -0.203 -2.423
H 1.948 -1.665 -2.620
H 0.464 -3.018 -1.306
H -0.897 -2.196 0.442
H -0.766 0.504 -1.879
H 0.568 2.627 -0.168
H 0.616 2.488 -1.919
H 3.083 0.726 -1.795
H 1.058 -0.127 0.132
H 2.907 1.281 0.475
H -0.708 1.327 1.747
H -0.352 -1.654 2.476
H -0.450 -0.251 3.630
H -2.734 0.328 2.730
H -2.623 -1.070 1.567

Product (Å), -79 kJ/mol from the start
C 1.458 -0.959 -2.036
C 0.703 -1.705 -0.968
C 0.061 -1.239 0.112
C -0.127 0.181 0.611
C -0.396 1.145 -0.577
Cl -1.629 2.419 -0.217
C 0.867 1.845 -1.054
Si 2.247 0.637 -1.465
C -1.180 0.253 1.703
C -1.382 -0.831 2.722
C -2.431 -0.569 1.672
H 0.797 -0.735 -2.881
H 2.232 -1.612 -2.442
H 0.679 -2.782 -1.094
H -0.397 -2.002 0.727
H -0.853 0.582 -1.387
H 1.197 2.543 -0.283
H 0.639 2.437 -1.941
H 3.093 1.200 -2.537
H 0.810 0.510 1.075
H 3.095 0.372 -0.285
H -1.304 1.251 2.094
H -0.807 -1.743 2.648
H -1.590 -0.518 3.733
H -3.353 -0.096 1.973
H -2.534 -1.298 0.882

Bond lengths, start to saddle to product (Å; atoms in order): Si8-H20 1.47, 1.62, 2.92; C1-Si8 4.10, 2.56, 1.87; C4-H20 3.13, 1.50, 1.10


CC1SC(=C=O)/C1=C\N → CC1SC(C=O)=C1C=N ([1,5] hydrogen shift)

Start (Å)
C 1.141 0.381 -2.048
C -0.148 0.601 -1.290
S -0.284 2.256 -0.455
C -0.515 1.088 0.885
C -0.864 1.283 2.133
O -1.162 1.461 3.250
C -0.289 -0.095 0.048
C -0.168 -1.388 0.362
N -0.344 -1.912 1.642
H 1.212 1.058 -2.899
H 1.996 0.545 -1.395
H 1.180 -0.642 -2.425
H -1.016 0.463 -1.935
H 0.013 -2.114 -0.417
H 0.171 -2.759 1.813
H -0.204 -1.251 2.391

Saddle point (Å), 124 kJ/mol above the start
C 1.056 0.318 -2.045
C -0.267 0.569 -1.360
S -0.365 2.155 -0.385
C -0.725 0.883 0.793
C -0.550 0.794 2.220
O -0.904 1.408 3.181
C -0.529 -0.186 -0.083
C -0.182 -1.449 0.372
N -0.346 -1.683 1.679
H 1.219 1.032 -2.850
H 1.875 0.401 -1.332
H 1.064 -0.685 -2.475
H -1.101 0.545 -2.061
H 0.363 -2.141 -0.260
H 0.241 -2.440 2.020
H -0.131 -0.545 2.246

Product (Å), -33 kJ/mol from the start
C 1.178 0.415 -1.984
C -0.133 0.532 -1.239
S -0.354 2.119 -0.293
C -0.427 0.829 0.896
C -0.635 0.964 2.344
O -0.772 2.048 2.868
C -0.249 -0.223 0.059
C -0.184 -1.658 0.277
N -0.319 -2.163 1.445
H 1.222 1.125 -2.808
H 2.013 0.608 -1.312
H 1.286 -0.590 -2.397
H -0.994 0.386 -1.892
H -0.013 -2.264 -0.616
H -0.243 -3.176 1.405
H -0.657 0.023 2.908

Bond lengths, start to saddle to product (Å; atoms in order): N9-H16 1.01, 1.29, 2.65; C5-H16 2.63, 1.40, 1.10


C=C(N)COC(O)OC → C=C(N)CO.COC=O

Start (Å)
C 2.175 -1.731 -1.432
C 1.204 -1.197 -0.687
N 1.383 -0.798 0.651
C -0.165 -0.926 -1.247
O -0.468 0.451 -1.446
C -0.725 1.252 -0.338
O 0.405 1.836 0.200
O -1.415 0.480 0.610
C -1.942 1.270 1.664
H 3.153 -1.948 -1.023
H 2.005 -1.939 -2.476
H 0.568 -0.971 1.222
H 2.214 -1.181 1.077
H -0.223 -1.364 -2.241
H -0.927 -1.387 -0.617
H -1.352 2.071 -0.693
H 0.997 1.109 0.463
H -1.148 1.787 2.201
H -2.462 0.591 2.333
H -2.650 2.006 1.277

Saddle point (Å), 189 kJ/mol above the start
C 2.040 -2.148 -1.359
C 1.266 -1.283 -0.689
N 1.494 -0.839 0.600
C 0.060 -0.685 -1.341
O 0.038 0.758 -1.225
C -0.798 1.527 -0.125
O 0.189 2.260 0.276
O -1.264 0.518 0.723
C -1.942 1.092 1.838
H 2.876 -2.643 -0.887
H 1.841 -2.362 -2.397
H 0.687 -0.515 1.108
H 2.155 -1.363 1.144
H 0.048 -0.922 -2.401
H -0.853 -1.044 -0.870
H -1.634 1.995 -0.657
H 0.774 1.387 -0.593
H -1.267 1.736 2.399
H -2.280 0.266 2.455
H -2.805 1.673 1.504

Product (Å), -14 kJ/mol from the start
C 1.493 -2.603 -1.502
C 0.980 -1.476 -0.986
N 1.360 -0.924 0.229
C -0.026 -0.666 -1.750
O 0.402 0.673 -1.976
C -0.754 2.271 0.611
O -1.200 3.306 1.016
O -0.830 1.101 1.275
C -1.514 1.181 2.533
H 2.204 -3.207 -0.957
H 1.203 -2.926 -2.490
H 0.663 -0.353 0.681
H 1.832 -1.550 0.857
H -0.253 -1.169 -2.690
H -0.948 -0.578 -1.174
H -0.233 2.115 -0.337
H 1.283 0.635 -2.355
H -0.993 1.863 3.201
H -1.514 0.175 2.933
H -2.530 1.537 2.385

Bond lengths, start to saddle to product (Å; atoms in order): O5-C6 1.39, 1.58, 3.25; O7-H17 0.97, 1.36, 4.97; O5-H17 2.50, 1.16, 0.96